Calculated reactions, lowest barriers found (electronic energies, gas phase; machine-learned potential, ±1.4 kJ/mol)

From OCC1=C2COC2O1

| product | barrier (kJ/mol) | reaction energy (kJ/mol) | kind |
|---|---|---|---|
| O=C(CO)C1=COC1 | 20 | -218 | ring opening |